Computed reactions, easiest found (gas phase, no zero-point energy; from a machine-learned potential, ±0.4 kcal/mol)

Reactions of COC(=N)S[SiH3]
* COC(=S)N[SiH3], Ea = 11.0 kcal/mol   reaction energy -12.1 kcal/mol
* CO[C]N[SiH2]S, Ea = 55.2 kcal/mol   reaction energy 6.9 kcal/mol
* CNC(=O)S[SiH3], Ea = 59.0 kcal/mol   reaction energy -20.9 kcal/mol

Reactions of C#CCC1CBN1C
* C=C=C[BH-]1CC=[N+]1C, Ea = 31.4 kcal/mol   reaction energy 10.1 kcal/mol